Isomers, calculated energies in kcal/mol (gas phase, electronic energies; best shapes found; ±0.6 kcal/mol)

C=NC(CO)OO  0.0
C[N+](=O)C([O-])CO  8.6
CN1OOC1CO  38.9

---

CC(C)[C@@H]1C[Si@H]1C  0.0
CC(C)C=[Si](C)C  0.7
C/[SiH]=C(/C)C(C)C  11.3

---

C[C@@H]1C[C@@H](N)O[C@H]1O  0.0
C[C@@H]1C[C@H](O)N[C@@H]1O  0.5
C[C@@H]1C[C@H](O)N[C@H]1O  2.4
C[C@@H](C=O)C[C@@H](N)O  7.2
C/C(=C\O)CC(N)O  16.1

---

CC[Si](=S)O/C(C)=C/O  0.0
C=C[SiH](S)O/C(C)=C/O  13.2
C/C(=C\O)O[Si@@H]1S[C@@H]1C  19.1

---

C=N/C(=N/N=C=S)C(C)O  0.0
C=NC(NN=C=S)C(C)=O  1.6
C=N[C@@H]1N=NC(=S)O[C@H]1C  10.3

---

COC1CCCCS1  0.0
CCCCC(=S)OC  2.4
COCCCCC=S  22.9